Computed activation energies (electronic energies, gas phase; closed-shell steps only; machine-learned potential, ±0.5 kcal/mol)

CC[CH2:1][S:2](=O)(=O)[Cl:3]>>CC[CH:1]=[S:2](=O)=O.[ClH:3]
broken C1–H4, S2–Cl3; formed Cl3–H4
Ea = 57.1 kcal/mol

CC[CH2:1]S(=O)(Cl)=[O:2]>>CC[CH:1]=S(=O)(Cl)[OH:2]
broken C1–H3; formed O2–H3
Ea = 69.0 kcal/mol

O=[S:1](=O)(CC[CH3:3])[Cl:2]>>O=[S:1]1(=O)CC[CH2:3]1.[ClH:2]
broken S1–Cl2, C3–H4; formed S1–C3, Cl2–H4
Ea = 79.5 kcal/mol

O=[S:1](Cl)(CC[CH3:3])=[O:2]>>O=[S:1]1(Cl)([OH:2])CC[CH2:3]1
broken C3–H4; formed S1–C3, O2–H4
Ea = 85.9 kcal/mol

O=S(Cl)([CH2:1][CH2:3][CH3:4])=[O:2]>>O=S(Cl)(=[CH2:1])[OH:2].[CH2:3]=[CH2:4]
broken C1–C3, C4–H5; formed O2–H5
Ea = 86.1 kcal/mol

C[CH2:3][CH2:1]S(=O)(Cl)=[O:2]>>C[CH2:3][O:2]S(=O)(Cl)=[CH2:1]
broken C1–C3; formed O2–C3
Ea = 97.4 kcal/mol

* * *

CCC(C)[CH:2]1[BH-:1](C)[SH+:3]1>>CCC(C)[CH2:2][B:1](C)[SH:3]
broken B1–H4, C2–S3; formed C2–H4
Ea = 36.2 kcal/mol

CCC(C)[CH:2]1[BH-:1](C)[SH+:3]1>>CCC(C)[CH2:2][S:3][BH:1]C
broken B1–C2, S3–H4; formed C2–H4
Ea = 37.9 kcal/mol

CC[CH:4]([CH:2]1[BH-:1](C)[SH+:3]1)[CH3:5]>>CC/[CH:4]=[CH:2]/[CH3:5].C[BH:1][SH:3]
broken B1–C2, C2–S3, C4–C5; formed C2–C5
Ea = 51.1 kcal/mol